Computed reactions, easiest found (electronic energies, gas phase; reactants and products apart; closed-shell steps only; machine-learned potential)

From OC(O)=CC1=NC=CC1

| product | reaction energy (eV) | barrier (eV) | kind |
|---|---|---|---|
| O=C(O)/C=C1/CC=CN1 | -0.55 ± 0.03 | 0.16 ± 0.03 | [1,5] hydrogen shift |
| OC(O)=CC1=CCC=N1 | +0.26 ± 0.03 | 1.49 ± 0.03 | [1,5] hydrogen shift |
| O=C(O)CC1=NC=CC1 | -0.34 ± 0.03 | 2.29 ± 0.03 | [1,3] hydrogen shift |
| O.O=C=CC1=NC=CC1 | +1.14 ± 0.03 | 2.79 ± 0.03 | loss of water |

From CC/N=C/CC(=O)OC

| product | reaction energy (eV) | barrier (eV) | kind |
|---|---|---|---|
| CCN/C=C/C(=O)OC | -0.11 ± 0.03 | 2.49 ± 0.03 | [1,3] hydrogen shift |
| CC/N=C/C=C(/O)OC | +0.96 ± 0.03 | 2.99 ± 0.03 | [1,3] hydrogen shift |
| CC/N=C/C=C=O.CO | +1.61 ± 0.03 | 3.14 ± 0.03 | loss of methanol |
| C=O.CC/N=C/CC=O | +1.56 ± 0.03 | 3.61 ± 0.03 | loss of formaldehyde |

From C[C@H](SCC(=N)N)[C@](C)(O)F

| product | reaction energy (eV) | barrier (eV) | kind |
|---|---|---|---|
| CC(=O)C(C)SCC(=N)N.F | +0.40 ± 0.03 | 1.99 ± 0.03 | loss of hydrogen fluoride |
| CS[C@@H](C)[C@](C)(O)F.N=C=N | +0.93 ± 0.03 | 4.09 ± 0.03 |  |

From C=NNCNC(N)S

| product | reaction energy (eV) | barrier (eV) | kind |
|---|---|---|---|
| C=NNCNC([NH3+])[S-] | +0.66 ± 0.02 | 1.26 ± 0.02 | [1,3] hydrogen shift |
| C=NNCNC=S.N | -0.01 ± 0.02 | 1.31 ± 0.02 | loss of ammonia |
| C=NC(N)S.CN=N | +0.96 ± 0.02 | 2.19 ± 0.02 |  |
| C=NNCN.N=CS | +0.63 ± 0.02 | 2.64 ± 0.02 |  |

From COP1CCC1OC#CNN

| product | reaction energy (eV) | barrier (eV) | kind |
|---|---|---|---|
| COP1C=CC1.NNC=C=O | -0.58 ± 0.03 | 1.41 ± 0.03 |  |
| COP1CCC1O/C=[C-]/[NH+]=N | +0.26 ± 0.03 | 2.20 ± 0.03 | [1,4] hydrogen shift |
| C=C.CO/P=C\OC#CNN | +1.54 ± 0.03 | 2.53 ± 0.03 | retro-[2+2] cycloaddition |
| COP1CCC1O[C]/C=N\N | +0.38 ± 0.03 | 2.89 ± 0.04 | [1,2] hydrogen shift |
| COP1C=CC1.NNC#CO | +0.70 ± 0.03 | 2.93 ± 0.03 |  |

From C=CC(=O)/C(F)=N\C

| product | reaction energy (eV) | barrier (eV) | kind |
|---|---|---|---|
| C=C/C(O)=C(\F)N=C | +0.18 ± 0.02 | 1.68 ± 0.02 | [1,5] hydrogen shift |
| C/N=C(/F)C1=CCO1 | +1.03 ± 0.02 | 2.24 ± 0.02 | ring closure (ring of 4) |
| C=N[C@]1(F)C(=O)[C@@H]1C | +1.23 ± 0.02 | 2.40 ± 0.02 |  |
| C=NC1(F)CCC1=O | +0.12 ± 0.02 | 2.87 ± 0.09 |  |
| C=C/C([O-])=C(\F)[NH+]=C | +0.87 ± 0.03 | 3.02 ± 0.03 | [1,2] hydrogen shift |
| C=C=C(O)/C(F)=N\C | +0.99 ± 0.02 | 3.23 ± 0.02 | [1,3] hydrogen shift |
| C[NH+]1C=CC([O-])=C1F | +1.62 ± 0.02 | 3.26 ± 0.02 |  |

From CNN1CCC1O

| product | reaction energy (eV) | barrier (eV) | kind |
|---|---|---|---|
| CNNCCC=O | -0.31 ± 0.02 | 1.77 ± 0.02 |  |
| C=C.CN/N=C\O | +0.27 ± 0.02 | 2.36 ± 0.09 | retro-[2+2] cycloaddition |
| CCN(C=O)NC | -1.11 ± 0.02 | 3.58 ± 0.02 |  |

From C#C[C@H](Br)[C@](C)(O)NC

| product | reaction energy (eV) | barrier (eV) | kind |
|---|---|---|---|
| C#CC(Br)C(C)=O.CN | +0.57 ± 0.03 | 1.76 ± 0.03 | loss of methylamine |
| C/N=C(/C)O.C=C=CBr | +0.49 ± 0.03 | 1.87 ± 0.03 |  |
| C#C/C(Br)=C(\C)NC.O | +0.35 ± 0.03 | 2.19 ± 0.03 | loss of water |
| C#CC(Br)C(=C)NC.O | +0.62 ± 0.03 | 2.37 ± 0.03 | loss of water |
| C#CCBr.CNC(C)=O | -0.12 ± 0.03 | 2.43 ± 0.03 |  |
| C#CC(Br)/C(C)=N\C.O | +0.58 ± 0.03 | 2.74 ± 0.03 | loss of water |
| CN[C@@]1(C)OC[C-]2[Br+][C@@H]21 | +1.81 ± 0.03 | 3.33 ± 0.03 |  |
| C.C#CC(Br)/C(O)=N\C | +0.53 ± 0.03 | 4.44 ± 0.03 | loss of methane |

From C[SiH](C)C1=NNCO1

| product | reaction energy (eV) | barrier (eV) | kind |
|---|---|---|---|
| C=N.C[SiH](C)N=C=O | -1.61 ± 0.02 | 1.66 ± 0.02 |  |
| [C-]#[N+]NCO[SiH](C)C | +0.26 ± 0.02 | 1.89 ± 0.02 |  |
| C[SiH](C)C1[N-][NH+]=CO1 | +1.51 ± 0.02 | 2.81 ± 0.03 | hydrogen shift |

From CN1BC(C)(S)OC1

| product | reaction energy (eV) | barrier (eV) | kind |
|---|---|---|---|
| CC(=S)BN(C)CO | +0.30 ± 0.02 | 1.59 ± 0.02 |  |
| C=C1BN(C)CO1.S | +0.75 ± 0.02 | 2.03 ± 0.03 | loss of hydrogen sulfide |
| BN(C)COC(C)=S | +0.34 ± 0.02 | 2.20 ± 0.02 |  |
| C=C(S)BN(C)CO | +0.36 ± 0.02 | 2.53 ± 0.02 |  |
| CC1BN(C)COS1 | +0.34 ± 0.02 | 3.32 ± 0.02 |  |

From BC(=C)C(C)C.ClC#CCCBr

| product | reaction energy (eV) | barrier (eV) | kind |
|---|---|---|---|
| C=C(B/C(=C/Cl)CCBr)C(C)C | -2.48 ± 0.04 | 0.12 ± 0.04 | addition |
| BC(C/C(=C/Cl)CCBr)=C(C)C | -2.09 ± 0.04 | 1.29 ± 0.04 | addition |

From C/C(F)=C1\O[C@H]2O[C@@H]1C2=O

| product | reaction energy (eV) | barrier (eV) | kind |
|---|---|---|---|
| C/C(F)=C(/C=C=O)OC=O | -1.38 ± 0.03 | 0.94 ± 0.03 |  |
| C/C(F)=C(/C=O)OC=C=O | -0.12 ± 0.03 | 1.57 ± 0.09 |  |
| C/C(F)=C1/[C]OC(C=O)O1 | +0.97 ± 0.03 | 2.68 ± 0.03 |  |
| C=C=C1O[C@H]2O[C@@H]1C2=O.F | +1.22 ± 0.03 | 3.27 ± 0.03 | loss of hydrogen fluoride |